Computed reactions, easiest found (electronic energies, gas phase; closed-shell steps only; ±0.6 kcal/mol)

**COC(=O)[C@H]1C[C@@H]1NN**
- COC(=O)CC/C=N/N: activation energy 52.2 kcal/mol; energy change -16.3 kcal/mol
- CO/C(O)=C/C=C/NN: activation energy 53.2 kcal/mol; energy change 15.7 kcal/mol
- COC(=O)C(C)/C=N/N: activation energy 62.5 kcal/mol; energy change -15.8 kcal/mol